Calculated reactions (gas phase, electronic energies; closed-shell steps only; machine-learned potential, ±0.6 kcal/mol)

Start: CN/C(C)=C\CC#CN

| product | barrier (kcal/mol) | kind |
|---|---|---|
| CN/C(C)=C\C=C/[C]N | 55 | [1,2] hydrogen shift |


Start: C=CC(C)(CC)/N=C/C

| product | barrier (kcal/mol) | kind |
|---|---|---|
| C/C=C(\C)CC.CC#N | 43 |  |
| C/C=N/C(C)=C/C.C=C | 59 | loss of ethylene |
| CCC1(C)CCC(C)=N1 | 65 |  |
| C=C/C(C)=C/C.CC=N | 69 |  |
| C/C=N/C1(C)CCCC1 | 105 |  |